Easiest reactions found, calculated (gas phase, no zero-point energy; products apart; ±3 kJ/mol)

**CC(SC(=O)F)C(C)(N)N**
* C[C@@H]1SC(=O)N[C@]1(C)N.F, barrier 127 kJ/mol   reaction energy -37 kJ/mol  (loss of hydrogen fluoride)
* C=CC(C)(N)N.OC(F)=S, barrier 244 kJ/mol   reaction energy +149 kJ/mol
* CC(=N)C(C)SC(=O)F.N, barrier 249 kJ/mol   reaction energy +51 kJ/mol  (loss of ammonia)
* CC(=N)N.CCSC(=O)F, barrier 278 kJ/mol   reaction energy +34 kJ/mol

---

**CNO/C(=N/C=O)SC**
* C=N.CSC(=O)NC=O, barrier 143 kJ/mol   reaction energy -136 kJ/mol
* C=N.CS/C(O)=N\C=O, barrier 226 kJ/mol   reaction energy -71 kJ/mol

---

**C=C=C=CC(C)(O)Cl**
* C=C=C=CC(C)=O.Cl, barrier 125 kJ/mol   reaction energy +23 kJ/mol  (loss of hydrogen chloride)
* C=C=C=CC(=C)O.Cl, barrier 149 kJ/mol   reaction energy +62 kJ/mol  (loss of hydrogen chloride)
* C#CC=C.CC(=O)Cl, barrier 170 kJ/mol   reaction energy +4 kJ/mol
* CC#CC(Cl)C(C)=O, barrier 238 kJ/mol   reaction energy -67 kJ/mol
* C=C=C=CC(=C)Cl.O, barrier 336 kJ/mol   reaction energy +66 kJ/mol  (loss of water)